Computed activation energies (gas phase, no zero-point energy; relative to separate molecules; machine-learned potential, ±0.8 kcal/mol)

# FC1CC=C1Br.S[C-]1C2O[S+]12
- F[C@@H]1CC[C@]1(Br)[C@H]1OSC1=S: activation energy 20.1 kcal/mol
- F[C@@H]1C[C@@H]([C@H]2OSC2=S)[C@@H]1Br: activation energy 20.4 kcal/mol